Calculated reactions (gas phase, electronic energies; relative to separate molecules; closed-shell steps only; machine-learned potential)

{
 "reactant": "C=C=C(CC(=C)CO)OO",
 "reactions_kcal_mol": [
  {
   "product": "C=CC1(OO)CC(=C)CO1",
   "barrier": 47.6,
   "error": 0.4
  }
 ]
}

{
 "reactant": "C=C=C(F)NN",
 "reactions_kcal_mol": [
  {
   "product": "C=C[C-](F)[NH+]=N",
   "barrier": 32.5,
   "error": 0.4,
   "type": "[1,4] hydrogen shift"
  },
  {
   "product": "C=C/C(F)=N/N",
   "barrier": 44.7,
   "error": 0.4,
   "type": "[1,3] hydrogen shift"
  },
  {
   "product": "C=C=C=NN.F",
   "barrier": 51.1,
   "error": 0.4,
   "type": "loss of hydrogen fluoride"
  },
  {
   "product": "C=C1[NH2+]N[C-]1F",
   "barrier": 61.9,
   "error": 0.4,
   "type": "ring closure (ring of 4)"
  }
 ]
}

{
 "reactant": "CCC(CCC=O)C(N)=C=O",
 "reactions_kcal_mol": [
  {
   "product": "CC[C@H]1C[C@H](C=O)[C@@]1(N)C=O",
   "barrier": 44.8,
   "error": 2.1
  },
  {
   "product": "CCC(C/C=C/O)C(N)=C=O",
   "barrier": 72.6,
   "error": 0.8,
   "type": "[1,3] hydrogen shift"
  },
  {
   "product": "CCC(CCC=O)C(=N)C=O",
   "barrier": 81.2,
   "error": 2.2,
   "type": "[1,3] hydrogen shift"
  }
 ]
}

{
 "reactant": "F/C(S)=C(/S)Br.O=COC1CN1",
 "reactions_kcal_mol": [
  {
   "product": "O[C@H](O[C@H]1CN1)[C@](S)(Br)C(F)=S",
   "barrier": 20.1,
   "error": 0.8,
   "type": "addition"
  },
  {
   "product": "O[C@H](O[C@H]1CN1)[C@](F)(S)C(=S)Br",
   "barrier": 22.1,
   "error": 0.8,
   "type": "addition"
  },
  {
   "product": "O[C@H](O[C@H]1CN1)S/C(F)=C(\\S)Br",
   "barrier": 27.3,
   "error": 0.9,
   "type": "addition"
  },
  {
   "product": "O[C@H](O[C@H]1CN1)S/C(Br)=C(/F)S",
   "barrier": 29.5,
   "error": 0.9,
   "type": "addition"
  },
  {
   "product": "O=CS/C(Br)=C(/F)S.OC1CN1",
   "barrier": 37.9,
   "error": 0.9
  }
 ]
}